Calculated reactions, lowest barriers found (electronic energies, gas phase; reactants and products apart; closed-shell steps only; machine-learned potential)

reaction, reaction energy, barrier (eV)
CC(C)CC(=N)N -> C=C(N)N.C=CC | 1.46 ± 0.02 | 2.82 ± 0.02
CC(C)CC(=N)N -> CC(C)C=C(N)N | 0.44 ± 0.02 | 2.83 ± 0.02
CC(C)CC(=N)N -> CC(C)CC#N.N | 0.34 ± 0.02 | 2.88 ± 0.02
CC(C)CC(=N)N -> CC(C)C.N=C=N | 0.96 ± 0.02 | 4.24 ± 0.02
CC(C)CC(=N)N -> CC(C)C.N#CN | 0.81 ± 0.02 | 4.60 ± 0.02
CC(C)CC(=N)N -> CC(C)C/N=C\N | 0.42 ± 0.02 | 4.64 ± 0.09
CC(C)/C(=C(\N)O)C1CS1 -> CC(C)/C(=C/CS)C(N)=O | -0.79 ± 0.03 | 0.29 ± 0.03
CC(C)/C(=C(\N)O)C1CS1 -> CC(C)/C(=C/CS)C(=N)O | -0.21 ± 0.03 | 1.60 ± 0.03
CC(C)/C(=C(\N)O)C1CS1 -> CC(C)[C@]1(C(N)=O)C[C@H]1S | -0.47 ± 0.03 | 1.94 ± 0.03
CC(C)/C(=C(\N)O)C1CS1 -> CS/C=C(/C(N)=O)C(C)C | -0.83 ± 0.03 | 2.13 ± 0.03
CC(C)/C(=C(\N)O)C1CS1 -> CC(C)/C(CC=S)=C(\N)O | 0.27 ± 0.03 | 2.19 ± 0.03
CC(C)/C(=C(\N)O)C1CS1 -> CS/C=C(/C(=N)O)C(C)C | -0.30 ± 0.03 | 4.02 ± 0.03
CN(O)CC(=N)O -> CN(O)CC(N)=O | -0.51 ± 0.02 | 1.55 ± 0.02
CN(O)CC(=N)O -> CN1CC(N)(O)O1 | 0.54 ± 0.02 | 2.52 ± 0.02
CN(O)CC(=N)O -> C=NCC(=N)O.O | -0.90 ± 0.02 | 2.58 ± 0.02
CN(O)CC(=N)O -> C=NC.N=C(O)O | -0.78 ± 0.02 | 2.95 ± 0.02
CC1(S)CC1=N.NNCC1=CC1 -> C[C@]1(S[C@@H]2C[C@H]2CNN)CC1=N | -2.07 ± 0.04 | 1.66 ± 0.04